Easiest reactions found, calculated (gas phase, electronic energies; products apart)

Reactant: CC(C)[C@]1(Cl)N[C@H]1C
Product: CC(C)C1=NC1C.Cl
Reaction energy: 23 ± 1 kcal/mol
Barrier: 41 ± 1 kcal/mol

Reactant: CC(C)[C@]1(Cl)N[C@H]1C
Product: CC(C)C(=N)C(C)Cl
Reaction energy: -15 ± 1 kcal/mol
Barrier: 52 ± 1 kcal/mol

Reactant: CC(C)[C@]1(Cl)N[C@H]1C
Product: CC(=N)C(Cl)C(C)C
Reaction energy: -15 ± 1 kcal/mol
Barrier: 61 ± 2 kcal/mol

Reactant: CC(C)[C@]1(Cl)N[C@H]1C
Product: C=CC(N)(Cl)C(C)C
Reaction energy: -10 ± 1 kcal/mol
Barrier: 66 ± 1 kcal/mol